Calculated reactions and barriers (gas phase, no zero-point energy; products apart)

CC(=O)O[C:1]#CSC[SH:2]>>CC(=O)O[CH:1]1[C]SC[S:2]1
broken S2–H3; formed C1–S2, C1–H3
activation energy 102 ± 3 kJ/mol, ΔE = -26 ± 3 kJ/mol

O=[C:2]([CH3:1])[O:3]C#[C:4]SCS>>O=[C:2]=[CH2:1].SCS[CH:4]=C=[O:3]
broken C1–H5, C2–O3; formed C4–H5
activation energy 169 ± 3 kJ/mol, ΔE = 8 ± 3 kJ/mol

CC(=O)OC#[C:1]SC[SH:2]>>CC(=O)O[C][CH:1]1SC[S:2]1
broken S2–H3; formed C1–S2, C1–H3
activation energy 202 ± 9 kJ/mol, ΔE = 94 ± 3 kJ/mol

CC(=O)OC#C[S:1][CH2:2][SH:3]>>CC(=O)OC#C[SH:1].[CH2:2]=[S:3]
broken S1–C2, S3–H4; formed S1–H4
activation energy 204 ± 3 kJ/mol, ΔE = 111 ± 3 kJ/mol